Calculated reaction energies (gas phase, no zero-point energy; reactants and products apart; closed-shell steps only; from a machine-learned potential)

From C=C(C=O)N(C)C(O)OC
1. C=C(C=O)N(C)C=O.CO; ΔE = 1.7 ± 0.7 kcal/mol
2. C/N=C(\C)C=O.COC=O; ΔE = -3.5 ± 0.7 kcal/mol
3. C=C(C=O)NC.COC=O; ΔE = -4.5 ± 0.7 kcal/mol
4. C[NH+]1/C(=C\[O-])CCOC1O; ΔE = 5.9 ± 0.7 kcal/mol
5. CO[C@H]1OC[C@H](C=O)N1C; ΔE = -2.8 ± 0.7 kcal/mol
6. CN1[C@H](O)OC[C@]1(C)C=O; ΔE = -16.2 ± 0.7 kcal/mol

---

From C/C=N\C=C(/C)C(C)S
1. C=C(/C=N\CC)C(C)S; ΔE = 7.5 ± 0.6 kcal/mol
2. CC=[N+]=C[C@H](C)[C@@H](C)[S-]; ΔE = 44.1 ± 2.1 kcal/mol

---

From O=C(Cl)N1CC1Cl
1. ClC1=NC(Cl)CO1; ΔE = -11.4 ± 0.5 kcal/mol
2. ClC1=NCC(Cl)O1; ΔE = -12.2 ± 0.5 kcal/mol
3. O=C=NCC(Cl)Cl; ΔE = -22.7 ± 0.5 kcal/mol
4. O=C(Cl)/N=C/CCl; ΔE = -13.6 ± 0.5 kcal/mol
5. O=C=NC(Cl)CCl; ΔE = -23.9 ± 0.5 kcal/mol
6. C/C(Cl)=N/C(=O)Cl; ΔE = -22.6 ± 0.5 kcal/mol
7. O/C(Cl)=[N+]1\[CH-]C1Cl; ΔE = 66.4 ± 0.5 kcal/mol

---

From C=CNSNC.ONC(=S)Cl
1. C/C=N/SNC.ONC(=S)Cl; ΔE = -4.0 ± 0.8 kcal/mol
2. CNSNCCS/C(Cl)=N/O; ΔE = -15.4 ± 0.8 kcal/mol
3. CNSNCCN(O)C(=S)Cl; ΔE = -18.2 ± 0.8 kcal/mol

---

From CC(=O)NCN(C)N=O
1. C/C(O)=N\CN(C)N=O; ΔE = 15.2 ± 0.6 kcal/mol
2. C=NC(C)=O.CNN=O; ΔE = 33.3 ± 0.6 kcal/mol
3. C=NC.CC(=O)NN=O; ΔE = 36.3 ± 0.6 kcal/mol
4. C=C(O)NCN(C)N=O; ΔE = 26.5 ± 0.6 kcal/mol
5. C.CN(CN=C=O)N=O; ΔE = 20.1 ± 0.6 kcal/mol

---

From CCC[C@H](C)[C@H](CCl)[C@@H](C)Cl
1. C=C[C@@H](CCl)[C@@H](C)CCC.Cl; ΔE = 20.3 ± 0.8 kcal/mol
2. C/C=C(\CCl)C(C)CCC.Cl; ΔE = 16.3 ± 0.8 kcal/mol

---

From FC#CN(S)C1C=C1
1. FC(=C=NS)C1C=C1; ΔE = -31.8 ± 0.6 kcal/mol
2. FC=C=[N+]([S-])C1C=C1; ΔE = -13.2 ± 0.6 kcal/mol

---

From C=CC[SiH3].NC1(NO)CC1
1. C=CC[SiH3].NC1([NH2+][O-])CC1; ΔE = 19.9 ± 0.7 kcal/mol
2. CC(C[SiH3])NC1(NO)CC1; ΔE = -18.8 ± 0.7 kcal/mol
3. NC1(N(O)CCC[SiH3])CC1; ΔE = -19.7 ± 0.7 kcal/mol
4. ONC1(NCCC[SiH3])CC1; ΔE = -17.2 ± 0.7 kcal/mol
5. CC(C[SiH3])N(O)C1(N)CC1; ΔE = -21.3 ± 0.7 kcal/mol

---

From C[C@]1(N)CO[C@@H]2C[C@@H]2C1
1. CC1=CCC(C)(N)CO1; ΔE = -20.4 ± 0.6 kcal/mol
2. C=C1COCC(C)(N)C1; ΔE = -11.1 ± 0.6 kcal/mol
3. CC(N)(CO)CC1C=C1; ΔE = 33.3 ± 0.6 kcal/mol

---

From F[C@H]1C[C@@H]2C[C@H]1O2
1. C=CC(F)CC=O; ΔE = -10.6 ± 0.5 kcal/mol
2. C=CCC(F)C=O; ΔE = -9.1 ± 0.5 kcal/mol
3. O[C@@H]1CC=C[C@@H]1F; ΔE = -20.2 ± 0.5 kcal/mol
4. C1=C[C@@H]2C[C@H]1O2.F; ΔE = 28.3 ± 0.5 kcal/mol
5. F[C@H]1C[C@@H]2[CH-][C@H]1[OH+]2; ΔE = 77.4 ± 0.5 kcal/mol

---

From CC[C@H](OC)[C@H](OC)[C@@H](C)N
1. CC[C@H](OC)[C-](OC)[C@@H](C)[NH3+]; ΔE = 71.1 ± 0.8 kcal/mol

---

From CN(CBr)N=O
1. C=NC.O=NBr; ΔE = 23.1 ± 0.4 kcal/mol
2. C/N=C\Br.N=O; ΔE = 28.9 ± 0.4 kcal/mol
3. CO/N=N/CBr; ΔE = 8.8 ± 0.4 kcal/mol
4. C=NCBr.N=O; ΔE = 32.1 ± 0.4 kcal/mol
5. C/N=N/OCBr; ΔE = 5.9 ± 0.4 kcal/mol